Computed reactions and their energies (gas phase, no zero-point energy; relative to separate molecules; products apart, ions in contact; closed-shell steps only; from a machine-learned potential)

**C=C1C[C@H]2O[C@@H]12.CC1=NC1(C)O**

| product | reaction energy (eV) | kind |
|---|---|---|
| CC1=N[C@]1(C)OC[C@H]1C[C@H]2O[C@@H]12 | -0.67 ± 0.04 | addition |

---

**C=NP(O)/C(Cl)=C/OC(=C)C**

| product | reaction energy (eV) | kind |
|---|---|---|
| C=[NH+]P([O-])/C(Cl)=C/OC(=C)C | 0.48 ± 0.03 | [1,3] hydrogen shift |
| C#N.C=C(C)OC/C(Cl)=P/O | 0.69 ± 0.03 | loss of hydrogen cyanide |
| C=C(C)O/C=C\Cl.C=NP=O | 0.79 ± 0.03 |  |
| C#CC.C=NP(O)C(Cl)C=O | 1.01 ± 0.03 |  |
| C=NP(O)/C(Cl)=C/CC(C)=O | -0.87 ± 0.03 | [1,3] shift of a group |
| C=C=C.C=NP(O)C(Cl)C=O | 1.07 ± 0.03 |  |

---

**CN(C)C1=CCC(Cl)(N=O)C1**

| product | reaction energy (eV) | kind |
|---|---|---|
| CN(C)[C@]12C=C[C@](Cl)(C1)NO2 | 0.05 ± 0.03 |  |
| C=CC1(N(C)C)CC(Cl)=NO1 | -0.25 ± 0.03 | [3,3] sigmatropic shift |
| CN(C)C1=CCC(N=O)=C1.Cl | 0.60 ± 0.09 | loss of hydrogen chloride |
| C=C(C1CC(Cl)=NO1)N(C)C | -0.21 ± 0.03 | [3,7] sigmatropic shift |

---

**COCO[O-]**

| product | reaction energy (eV) | kind |
|---|---|---|
| C1OO1.C[O-] | 1.08 ± 0.01 | loss of methoxide |
| COC=O.[OH-] | -3.10 ± 0.01 | loss of hydroxide |
| COOC[O-] | -0.24 ± 0.01 | [1,4] shift of a group |

---

**OB(O)C1C=CCOO1**

| product | reaction energy (eV) | kind |
|---|---|---|
| O=CC/C=C\OB(O)O | -3.58 ± 0.03 |  |

---

**C=CCOC/C(C)=C(\N)O**

| product | reaction energy (eV) | kind |
|---|---|---|
| C=CCOC/C(C)=C(\[NH3+])[O-] | 0.83 ± 0.03 | [1,3] hydrogen shift |
| C=CCOCC(C)=C=O.N | 0.69 ± 0.03 | loss of ammonia |
| C/C(C=O)=C(/N)O.C=CC | -0.54 ± 0.03 | loss of propene |
| N/C(O)=C1/CCCCOC1 | -0.80 ± 0.03 |  |

---

**CC(C)(C)C(=S)S**

| product | reaction energy (eV) | kind |
|---|---|---|
| C.CC1(C)SC1=S | 0.88 ± 0.02 | loss of methane |
| CC(C)C.S=C=S | -0.17 ± 0.02 |  |

---

**FC1=C[SiH](Br)CBS1**

| product | reaction energy (eV) | kind |
|---|---|---|
| FC1=[S+][BH-]=C[SiH](Br)C1 | 1.41 ± 0.02 | hydrogen shift |
| FC1=C[SiH](Br)C=[BH-][SH+]1 | 2.05 ± 0.02 | hydrogen shift |
| CBSC(F)=C=[SiH]Br | 2.77 ± 0.02 |  |